Lowest calculated barriers found (gas phase, no zero-point energy; products apart, ions in contact; closed-shell steps only; from a machine-learned potential)

# CC#CCC(C)OC(=O)CC(N)=O
→ C=CCC#CC.NC(=O)CC(=O)O: reaction energy 19.8 ± 0.9 kcal/mol, Ea = 52.6 ± 0.9 kcal/mol
→ C=C(O)OC(C)CC#CC.N=C=O: reaction energy 42.1 ± 0.9 kcal/mol, Ea = 52.9 ± 0.9 kcal/mol  (loss of isocyanic acid)
→ C#CC.C=C(C)OC(=O)CC(N)=O: reaction energy 28.8 ± 0.9 kcal/mol, Ea = 119.7 ± 0.9 kcal/mol

* * *

# CC(CCO)OC(=O)Cc1cccs1
→ C/C=C\CO.O=C(O)Cc1cccs1: reaction energy 19.3 ± 1.0 kcal/mol, Ea = 53.9 ± 1.0 kcal/mol
→ CC(CCO)O/C(O)=C/c1cccs1: reaction energy 19.9 ± 1.0 kcal/mol, Ea = 73.5 ± 1.0 kcal/mol  ([1,3] hydrogen shift)
→ CC(CCO)OC(=O)Cc1cc[c-][sH+]1: reaction energy 79.9 ± 1.0 kcal/mol, Ea = 89.4 ± 1.0 kcal/mol  ([1,2] hydrogen shift)
→ C[C@@H](CCO)O[C@H]1C=C2SC=C[C@@H]2O1: reaction energy 45.1 ± 1.0 kcal/mol, Ea = 97.4 ± 2.2 kcal/mol
→ CC(CCO)OC(=O)/C=C1/C=CCS1: reaction energy 9.2 ± 1.0 kcal/mol, Ea = 98.4 ± 1.0 kcal/mol  ([1,5] hydrogen shift)

* * *

# CSC1=[N+](C)[C@@]2(O)[BH2-][C@@H]12
→ C/[S+]=C1\C=C(O)[BH2-]N1C: reaction energy -58.5 ± 0.6 kcal/mol, Ea = 13.9 ± 0.6 kcal/mol

* * *

# CCC(=O)C(C)C#CO
→ CC[C@@]1(O)C(=C=O)[C@@H]1C: reaction energy -3.0 ± 0.4 kcal/mol, Ea = 31.5 ± 0.4 kcal/mol
→ CCC1OC(O)=C=C1C: reaction energy 4.7 ± 0.4 kcal/mol, Ea = 47.5 ± 0.4 kcal/mol
→ C[C@@H]1C(=O)[C@H](C)/C1=C/O: reaction energy -18.6 ± 0.4 kcal/mol, Ea = 61.1 ± 2.0 kcal/mol
→ CCC(=O)C(C)C=C=O: reaction energy -30.6 ± 0.4 kcal/mol, Ea = 61.4 ± 0.4 kcal/mol
→ C/C=C(/O)C(C)C#CO: reaction energy 12.0 ± 0.4 kcal/mol, Ea = 70.9 ± 0.4 kcal/mol  ([1,3] hydrogen shift)

* * *

# C=NCO/C=C(\CO)ON
→ C=NCC(C=O)(CO)ON: reaction energy -20.8 ± 0.7 kcal/mol, Ea = 33.4 ± 0.7 kcal/mol  ([3,3] sigmatropic shift)
→ C=NC.NOC(=C=O)CO: reaction energy 14.7 ± 0.7 kcal/mol, Ea = 52.6 ± 0.7 kcal/mol

* * *

# CC(CCCO)OC(=O)CCl
→ C=CCCCO.O=C(O)CCl: reaction energy 19.3 ± 0.8 kcal/mol, Ea = 49.8 ± 0.8 kcal/mol
→ CC(CCCO)O/C(O)=C\Cl: reaction energy 23.3 ± 0.8 kcal/mol, Ea = 71.2 ± 0.8 kcal/mol  ([1,3] hydrogen shift)
→ C[C@@H]1C[C@H](CO)[C@](O)(CCl)O1: reaction energy 1.7 ± 0.8 kcal/mol, Ea = 85.6 ± 0.8 kcal/mol

* * *

# CC1=NSC12N=C2O
→ C/C(N=S)=C1N=C\1O: reaction energy 17.1 ± 2.1 kcal/mol, Ea = 27.3 ± 0.6 kcal/mol  (ring opening)
→ CC1=C(N=C=O)SN1: reaction energy -35.0 ± 0.6 kcal/mol, Ea = 48.8 ± 0.6 kcal/mol
→ CC1=NSC1(O)C#N: reaction energy -26.2 ± 0.6 kcal/mol, Ea = 59.5 ± 2.1 kcal/mol
→ CC1=NSC1N=C=O: reaction energy -40.1 ± 0.6 kcal/mol, Ea = 60.5 ± 0.6 kcal/mol
→ C/C=N/SC1=NC1=O: reaction energy -7.9 ± 0.6 kcal/mol, Ea = 64.0 ± 2.1 kcal/mol

* * *

# [OH2+]CC1CC1
→ O.[CH2+]C1CC1: reaction energy 4.4 ± 0.2 kcal/mol, Ea = 5.4 ± 0.2 kcal/mol  (dissociation)
→ [H][H].[OH+]=CC1CC1: reaction energy 14.0 ± 0.2 kcal/mol, Ea = 63.0 ± 0.2 kcal/mol  (loss of hydrogen)

* * *

# CON(CS)C(C)F
→ CO[NH+](C[S-])C(C)F: reaction energy 28.2 ± 0.6 kcal/mol, Ea = 36.7 ± 0.6 kcal/mol  ([1,3] hydrogen shift)
→ C/C(F)=N/CS.CO: reaction energy -21.3 ± 0.6 kcal/mol, Ea = 59.2 ± 0.6 kcal/mol  (loss of methanol)
→ CC(F)/N=C/S.CO: reaction energy -22.0 ± 0.6 kcal/mol, Ea = 60.8 ± 0.6 kcal/mol  (loss of methanol)
→ COCN(S)C(C)F: reaction energy -22.3 ± 0.6 kcal/mol, Ea = 67.3 ± 0.8 kcal/mol
→ C/C(F)=N\CS.CO: reaction energy -20.7 ± 0.6 kcal/mol, Ea = 81.4 ± 0.6 kcal/mol  (loss of methanol)

* * *

# NOCC1(CO)CS1
→ NOC/C(=C/S)CO: reaction energy 4.9 ± 0.6 kcal/mol, Ea = 57.3 ± 2.1 kcal/mol
→ NO/C=C(/CO)CS: reaction energy 3.2 ± 0.6 kcal/mol, Ea = 57.8 ± 0.6 kcal/mol
→ NOCC(C=O)CS: reaction energy -4.0 ± 0.6 kcal/mol, Ea = 58.4 ± 0.6 kcal/mol
→ C=O.NOCC1CS1: reaction energy 23.3 ± 0.6 kcal/mol, Ea = 91.8 ± 0.6 kcal/mol  (loss of formaldehyde)

* * *

# N/C=C/OCCl
→ N=CCOCCl: reaction energy -3.0 ± 0.4 kcal/mol, Ea = 63.3 ± 0.4 kcal/mol  ([1,3] hydrogen shift)
→ C#CN.OCCl: reaction energy 30.2 ± 0.4 kcal/mol, Ea = 79.3 ± 0.4 kcal/mol

* * *

# CC(=O)CC(=O)OC(C)C
→ C=CC.CC(=O)CC(=O)O: reaction energy 18.9 ± 0.4 kcal/mol, Ea = 50.9 ± 0.4 kcal/mol  (loss of propene)
→ C/C(O)=C\C(=O)OC(C)C: reaction energy 5.1 ± 0.4 kcal/mol, Ea = 59.2 ± 0.4 kcal/mol  ([1,3] hydrogen shift)
→ C=C1CC(O)(OC(C)C)O1: reaction energy 36.0 ± 0.4 kcal/mol, Ea = 61.4 ± 0.4 kcal/mol
→ CC(=O)/C=C(/O)OC(C)C: reaction energy 20.9 ± 0.4 kcal/mol, Ea = 65.0 ± 0.4 kcal/mol  ([1,3] hydrogen shift)
→ CC(=O)/C=C(\O)OC(C)C: reaction energy 19.0 ± 0.4 kcal/mol, Ea = 65.4 ± 0.4 kcal/mol  ([1,3] hydrogen shift)
→ C=C(O)CC(=O)OC(C)C: reaction energy 8.6 ± 0.4 kcal/mol, Ea = 69.5 ± 0.4 kcal/mol  ([1,3] hydrogen shift)
→ CC(=O)C=C=O.CC(C)O: reaction energy 34.0 ± 0.4 kcal/mol, Ea = 70.2 ± 0.4 kcal/mol